Calculated relative energies of isomers, kJ/mol (electronic energies, gas phase; best shapes found)

CCC(=N)C(=O)Cl  0
CCC1=C(Cl)ON1  294 ± 2
CCC1(Cl)[C]ON1  444 ± 2

CC1=CC1(F)OC(=O)Br  0
CC1=C(F)C1OC(=O)Br  41 ± 3
CC1(OC(=O)Br)C=C1F  51 ± 3

CC1C[CH+]CCC1  0
CC[C+](C)C1CC1  14 ± 1
C[C+](C)CC1CC1  66 ± 1
C[CH+]CCC1CC1  118 ± 1
CC(C)C[C+]1CC1  153 ± 1

OB(F)C(O)Cl  0
OB(O)C(F)Cl  26 ± 2
OB(Cl)C(O)F  71 ± 2